[4+2] cycloaddition: 25 computed examples (electronic energies, gas phase; relative to separate molecules)

(barrier, reaction energy; kcal/mol)
C1NC2=C(C2)O1.O=Cc1ccco1>>O=C[C@@]12C=C[C@@H](O1)[C@@]13C[C@@]21NCO3  2 ± 1  -48 ± 1
C=C=NC(=O)Cl.N=C=C1NCO1>>C=C1N=C(Cl)OC(=N)C12NCO2  8 ± 1  -63 ± 1
C1=CCC=C1.C=C=CC#CC>>CC#C/C=C1\C[C@@H]2C=C[C@H]1C2  18 ± 1  -43 ± 1
C=C=Cc1ccncc1.c1ccoc1>>C=C1[C@@H]2C=C[C@@H](O2)[C@@H]1c1ccncc1  19 ± 1  -21 ± 1
C=C=Cc1cccs1.C=COC>>C=C1C=C2SC=C[C@@H]2[C@H](OC)C1  21 ± 1  -38 ± 1
C=C=CCl.C=CC(=C)OC>>C=C1CC=C(OC)CC1Cl  21 ± 1  -61 ± 1
C=C=CN.c1cc[nH]c1>>N/C=C1\C[C@@H]2C=C[C@H]1N2  23 ± 1  -18 ± 1
C=C=CO.c1ccoc1>>C=C1[C@@H](O)[C@@H]2C=C[C@H]1O2  23 ± 1  -25 ± 1
C=C=C[SiH3].c1c[nH]cn1>>C=C1[C@@H]([SiH3])[C@@H]2N=C[C@H]1N2  24 ± 1  -13 ± 1
C=C=Cc1ccc(N)cc1.C=CO>>C=C1C=C2C=CC(N)=C[C@@H]2[C@@H](O)C1  25 ± 1  -30 ± 1
C=C/C=C\OC.C=C=CP(C)C>>C=C1CC=C[C@@H](OC)[C@H]1P(C)C  25 ± 1  -50 ± 1
C=C=CC(C)=O.C=CC=C>>C=CC1CC(=C)C=C(C)O1  26 ± 1  -40 ± 1
C=C=CC(N)=O.C=CC(=C)C>>CC1=CC/C(=C/C(N)=O)CC1  26 ± 1  -56 ± 1
C=C=Cc1ccc(N)cc1.C=COC>>C=C1C=C2C=CC(N)=C[C@@H]2[C@@H](OC)C1  27 ± 1  -29 ± 1
C=C=CC=O.c1ccncc1>>C=C1[C@@H]2C=C[C@@H](N=C2)[C@H]1C=O  27 ± 1  -14 ± 1
C=C=CC=O.c1ccncc1>>C=C1[C@@H](C=O)[C@@H]2C=C[C@H]1N=C2  27 ± 1  -14 ± 1
C=C=CC(F)(F)F.C=CC(=C)C>>CC1=CCC/C(=C/C(F)(F)F)C1  28 ± 1  -57 ± 1
C=C=CC(=O)O.c1ccncc1>>O=C(O)/C=C1\C[C@@H]2C=C[C@H]1C=N2  28 ± 1  -20 ± 1
C=C=CP(C)C.Oc1ccccc1>>C=C1[C@@H](P(C)C)[C@H]2C=C[C@]1(O)C=C2  33 ± 1  -5 ± 1
C=C=CCC(C)=O.c1ccncc1>>CC(=O)C/C=C1/C[C@@H]2C=C[C@H]1C=N2  34 ± 1  -18 ± 1
C=C=Cc1ccco1.Nc1ccccc1>>C=C1[C@@H]2C=C[C@@H](C(N)=C2)[C@@H]1c1ccco1  34 ± 2  -10 ± 1
C=C=CC=O.c1ccncc1>>O=C/C=C1\CN2C=CC1C=C2  41 ± 1  2 ± 1
C=C=CC(F)(F)F.c1ccncc1>>FC(F)(F)/C=C1\CC2C=CN1C=C2  43 ± 1  1 ± 1
C=C=CC(F)F.c1ccncc1>>FC(F)/C=C1/CC2C=CN1C=C2  43 ± 1  1 ± 1
C=C=C.c1ccncc1>>C=C1CC2C=CN1C=C2  44 ± 1  3 ± 1